Lowest calculated barriers found (gas phase, electronic energies; reactants and products apart; closed-shell steps only)

Reactant: C[C@]1(O)CCCN[C@@H]1Cl
Product: CC1(O)C=NCCC1.Cl
Reaction energy: 21.4 ± 0.6 kcal/mol
Barrier: 24.6 ± 0.6 kcal/mol

Reactant: C[C@]1(O)CCCN[C@@H]1Cl
Product: C.O=C1CCCNC1Cl
Reaction energy: 17.1 ± 0.6 kcal/mol
Barrier: 94.3 ± 0.6 kcal/mol

Reactant: C[BH2-][S+]=C=NCc1ccc(N)cc1
Product: CBS/C=N/Cc1ccc(N)cc1
Reaction energy: -25.1 ± 0.9 kcal/mol
Barrier: 13.0 ± 0.9 kcal/mol

Reactant: C[BH2-][S+]=C=NCc1ccc(N)cc1
Product: C[BH2-]S[C]NC=C1C=CC(=[NH2+])C=C1
Reaction energy: 39.1 ± 0.9 kcal/mol
Barrier: 77.8 ± 0.9 kcal/mol

Reactant: C/C=C(/S)OC.OCN=C=C=S
Product: C/C=C(\OC)S/C(C=S)=N\CO
Reaction energy: -40.9 ± 2.2 kcal/mol
Barrier: 11.6 ± 2.2 kcal/mol

Reactant: C#CC(=N)C=O.CSN=C=S
Product: CS1#[N+]C([S-])=C(C(=N)C=O)C=1
Reaction energy: -23.5 ± 0.8 kcal/mol
Barrier: 21.8 ± 0.8 kcal/mol

Reactant: CC1(N)CCCP1
Product: CC1=PCCC1.N
Reaction energy: 10.1 ± 0.5 kcal/mol
Barrier: 47.2 ± 0.5 kcal/mol

Reactant: CC1(N)CCCP1
Product: CC(=N)CCCP
Reaction energy: 13.0 ± 0.5 kcal/mol
Barrier: 56.1 ± 0.5 kcal/mol

Reactant: CC1(N)CCCP1
Product: C=C1CCCP1.N
Reaction energy: 15.5 ± 0.5 kcal/mol
Barrier: 72.4 ± 0.5 kcal/mol

Reactant: CC1(N)CCCP1
Product: CC1=CCCP1.N
Reaction energy: 12.2 ± 0.5 kcal/mol
Barrier: 72.5 ± 0.5 kcal/mol

Reactant: CC1(N)CCCP1
Product: CCC/P=C(/C)N
Reaction energy: 8.9 ± 0.5 kcal/mol
Barrier: 90.9 ± 0.5 kcal/mol

Reactant: CC1(N)CCCP1
Product: CCCPC(C)=N
Reaction energy: 11.9 ± 0.5 kcal/mol
Barrier: 100.7 ± 0.5 kcal/mol

Reactant: OC12CCCC1=CCPC2
Product: C1=C2CCC=C2CPC1.O
Reaction energy: 8.6 ± 0.7 kcal/mol
Barrier: 68.1 ± 0.7 kcal/mol

Reactant: OC12CCCC1=CCPC2
Product: O=C1CCC/C=C/CPC1
Reaction energy: 9.5 ± 0.7 kcal/mol
Barrier: 80.1 ± 0.7 kcal/mol

Reactant: OC12CCCC1=CCPC2
Product: CCCC1=CCPCC1=O
Reaction energy: 0.6 ± 0.7 kcal/mol
Barrier: 85.1 ± 0.7 kcal/mol

Reactant: OC12CCCC1=CCPC2
Product: CPC/C=C1/CCCC1=O
Reaction energy: 3.8 ± 0.7 kcal/mol
Barrier: 92.2 ± 0.7 kcal/mol